Loss of hydrogen, calculated barrier and reaction energy (gas phase, no zero-point energy; products apart, ions in contact; closed-shell steps only)

barrier, reaction energy in kJ/mol
C=[N+](C)CN>>C=[N+](C)C=N.[H][H]  546 ± 1  +192 ± 1
OCOCCNS>>O=COCCNS.[H][H]  350 ± 2  +52 ± 2
CCC(O)OCO>>CCC(=O)OCO.[H][H]  336 ± 1  +37 ± 1
C=[N+](C)C[SiH3]>>C=[N+]1C[SiH2]C1.[H][H]  348 ± 2  +122 ± 1
OC1=C(CF)COC1>>Oc1cocc1CF.[H][H]  241 ± 2  +88 ± 2
CC[C@H](S)C[C@@H](C)O>>CCC(=S)CC(C)O.[H][H]  330 ± 2  +129 ± 2